Calculated reaction energies (gas phase, electronic energies; relative to separate molecules; products apart, ions in contact; closed-shell steps only; from a machine-learned potential)

CC(O)OP.CNN=C=N

| product | reaction energy (kcal/mol) | kind |
|---|---|---|
| C/[NH+]=N\C=N.CC(O)O[PH-] | +22.3 ± 2.1 | hydrogen transfer between molecules |
| CN/N=C(/N)CC(O)OP | -28.8 ± 0.7 | addition |


CCONC(C)F

| product | reaction energy (kcal/mol) | kind |
|---|---|---|
| C/C=N/OCC.F | +5.0 ± 0.5 | loss of hydrogen fluoride |
| C=CNOCC.F | +19.1 ± 0.5 | loss of hydrogen fluoride |
| CC(=N)F.CCO | -26.2 ± 0.5 | loss of ethanol |
| CCOC(F)NC | -32.3 ± 0.5 |  |


O=CC/C([O-])=C/Cl

| product | reaction energy (kcal/mol) | kind |
|---|---|---|
| O=C1C[C@@H]([O-])[C@@H]1Cl | +18.9 ± 0.5 | ring closure (ring of 4) |
| O=C(/C=C/[O-])CCl | -15.3 ± 0.5 | [1,3] hydrogen shift |
| O=C1C[CH-]OC1Cl | +41.4 ± 0.5 | ring closure (ring of 5) |
| O=C1[CH-][O+]=CC1.[Cl-] | +24.8 ± 0.5 | loss of chloride |
| [O-]C(=C\Cl)/C=C/O | +11.4 ± 0.5 | [1,3] hydrogen shift |


C=CC1(C)CCC1=S

| product | reaction energy (kcal/mol) | kind |
|---|---|---|
| CC1=CCC(=S)CC1 | -25.9 ± 0.6 | [1,3] shift of a group |
| C=CC1(C)CC=C1S | +5.2 ± 0.6 |  |
| C#C.CC1=C(S)CC1 | +43.5 ± 0.6 | loss of acetylene |